Isomers, calculated energies in kcal/mol (gas phase, no zero-point energy; best shapes found; machine-learned potential, ±0.6 kcal/mol)

| isomer | energy |
|---|---|
| CCC(=C=O)C(F)CC | 0.0 |
| CC[C@]1(C=O)CC[C@@H]1F | 4.7 |
| C=CC(F)/C(=C\O)CC | 10.4 |

| isomer | energy |
|---|---|
| CB1CCCCCC1 | 0.0 |
| CBC1CCCCC1 | 7.5 |
| CC1BCCCCC1 | 12.3 |
| C=CCCCCBC | 27.9 |

| isomer | energy |
|---|---|
| C=CC(C)(N)C(=O)C=O | 0.0 |
| C=C[C@]1(C)N[C@@H](O)C1=O | 7.0 |
| C=[C-]C(C)([NH3+])C(=O)C=O | 60.6 |

| isomer | energy |
|---|---|
| C=C1NC(=O)[C@H](Cl)[C@H]1C | 0.0 |
| C#C[C@H](C)[C@@H](Cl)C(N)=O | 28.8 |
| C#C[C@H](C)[C@@H](Cl)C(=N)O | 41.5 |
| C#CC(C)/C(Cl)=C(/N)O | 50.4 |
| CC1=C=CO[C@@H](N)[C@@H]1Cl | 70.0 |
| CC1=C=C[C@](N)(O)[C@@H]1Cl | 80.7 |

| isomer | energy |
|---|---|
| C=CC(F)(Cl)SS | 0.0 |
| C=CC(F)(S)SCl | 8.4 |
| F[C@]1(SS)C[C@@H]1Cl | 10.2 |
| CC1S(=S)C1(F)Cl | 14.6 |

| isomer | energy |
|---|---|
| CC1=CO[C@@](O)(Cl)[C@@H](C)C1 | 0.0 |
| CC1=C[C@H](C)[C@](O)(Cl)OC1 | 2.5 |
| C[C@H]1C[C@@]2(C)CO[C@]1(Cl)O2 | 3.9 |
| CC1=C(Cl)OCC(C)(O)C1 | 9.0 |
| C=C1COC(Cl)(C(C)C)O1 | 12.4 |
| C=C1C[C@H](C)[C@](Cl)(OC)O1 | 14.3 |